Retro-[4+2] cycloaddition, calculated (electronic energies, gas phase; closed-shell steps only; ±3 kJ/mol)

(barrier; kJ/mol)
O=C=NC1=CNCCC1=O → C=C.N=CC(=C=O)N=C=O: 329
CN1C=CCN(C)C1=O → C=C/C=N/C.CN=C=O: 243
COC1(OCO)C=COCC1 → C=C.CO/C(=C\C=O)OCO: 244
NC1=CCPCC1 → C=CC(=C)N.C=P: 239
C[C@@]12N=C[C@@](NO)(N=N1)N2 → C#N.Cc1nnc(NO)[nH]1: 70
C[C@@]12N=C[C@@](NO)(N=N1)N2 → Cc1ncc(NO)[nH]1.N#N: 15